Isomers by computed energy, kJ/mol (gas phase, electronic energies; best shapes found; ±2 kJ/mol)

| isomer | energy |
|---|---|
| O=C1CCNCSC1 | 0 |
| SCC1CCN=CO1 | 0 |
| OC1(CS)CC=NC1 | 6 |
| C=NCCC(=O)CS | 48 |
| S/C=C1\CCNCO1 | 52 |
| S/C=C1/CCNCO1 | 53 |
| C=NCCC1(O)CS1 | 69 |

---

| isomer | energy |
|---|---|
| CCC1=CCC=C1C | 0 |
| C=C=C/C(=C\C)CC | 137 |
| C=C=CC(C=C)CC | 164 |
| C=CC1(CC)C=C1C | 222 |